Lowest calculated barriers found (gas phase, no zero-point energy; reactants and products apart; machine-learned potential, ±0.6 kcal/mol)

Reactant: CS(=O)(=O)CN=C=O.P
Product: CS(=O)(=O)CNC(=O)P
Barrier: 42.2 kcal/mol
Reaction energy: -18.8 kcal/mol

Reactant: CS(=O)(=O)CN=C=O.P
Product: CS(=O)(O)(P)CN=C=O
Barrier: 60.5 kcal/mol
Reaction energy: 48.6 kcal/mol

Reactant: CS(=O)(=O)CN=C=O.P
Product: CS(=O)(=O)C/N=C/OP
Barrier: 65.6 kcal/mol
Reaction energy: -7.2 kcal/mol

Reactant: CS(=O)(=O)CN=C=O.P
Product: C[SH](=O)(CN=C=O)OP
Barrier: 74.0 kcal/mol
Reaction energy: 48.1 kcal/mol

---

Reactant: [N-]=[N+]=N/C=C/OC(F)(F)F
Product: FC(F)(F)OC1C=N1.N#N
Barrier: 29.9 kcal/mol
Reaction energy: -31.7 kcal/mol

Reactant: [N-]=[N+]=N/C=C/OC(F)(F)F
Product: FC(F)(F)OC1C=NN=N1
Barrier: 32.5 kcal/mol
Reaction energy: -2.5 kcal/mol

---

Reactant: B1OC12CCCO2
Product: O=BC1CCCO1
Barrier: 16.5 kcal/mol
Reaction energy: -34.6 kcal/mol

Reactant: B1OC12CCCO2
Product: OBC1=CCCO1
Barrier: 24.8 kcal/mol
Reaction energy: -27.7 kcal/mol

Reactant: B1OC12CCCO2
Product: O=C1BOCCC1
Barrier: 39.4 kcal/mol
Reaction energy: -25.9 kcal/mol

Reactant: B1OC12CCCO2
Product: OB[C@@]12C[C@@H]1CO2
Barrier: 58.6 kcal/mol
Reaction energy: 5.4 kcal/mol

---

Reactant: CC[C@@H]1CC(=O)[C@@H]1Cl
Product: C=C=O.CC/C=C\Cl
Barrier: 50.8 kcal/mol
Reaction energy: 22.8 kcal/mol

Reactant: CC[C@@H]1CC(=O)[C@@H]1Cl
Product: C=CCC.O=C=CCl
Barrier: 51.0 kcal/mol
Reaction energy: 34.3 kcal/mol

Reactant: CC[C@@H]1CC(=O)[C@@H]1Cl
Product: CCC1CC(O)=C1Cl
Barrier: 78.7 kcal/mol
Reaction energy: 9.2 kcal/mol

Reactant: CC[C@@H]1CC(=O)[C@@H]1Cl
Product: CC[C@@H]1C=C(O)[C@@H]1Cl
Barrier: 81.4 kcal/mol
Reaction energy: 11.2 kcal/mol